Computed barriers and reaction energies (gas phase, no zero-point energy; reactants and products apart; closed-shell steps only; from a machine-learned potential)

reactant: CP(C)[SiH2:1][Cl:2].O[CH:4]=[O:3]
product: CP(C)[SiH2:1][O:3][CH:4](O)[Cl:2]
bonds: broken Si1–Cl2; formed Si1–O3, Cl2–C4
barrier: 120 ± 2 kJ/mol
reaction energy: +31 ± 2 kJ/mol

reactant: CP(C)[SiH2:1][Cl:2].O=C[OH:3]
product: CP(C)[SiH2:1][O:3]C=O.[ClH:2]
bonds: broken Si1–Cl2, O3–H4; formed Si1–O3, Cl2–H4
barrier: 138 ± 2 kJ/mol
reaction energy: +17 ± 2 kJ/mol

reactant: CP(C)[SiH2:1]Cl.O[CH:3]=[O:2]
product: CP(C)[SiH:1](Cl)[O:2][CH2:3]O
bonds: broken Si1–H4; formed Si1–O2, H4–C3
barrier: 150 ± 2 kJ/mol
reaction energy: -124 ± 2 kJ/mol

reactant: C[P:2](C)[SiH2:1]Cl.O=C[OH:3]
product: C[PH:2]C.O=C[O:3][SiH2:1]Cl
bonds: broken Si1–P2, O3–H4; formed Si1–O3, P2–H4
barrier: 186 ± 3 kJ/mol
reaction energy: -63 ± 2 kJ/mol

reactant: CN[C@]1(C)CC[C@H:1]([S:2]C)[CH2:3]1
product: CNC1(C)CC[CH:1]=[CH:3]1.C[SH:2]
bonds: broken C1–S2, C3–H4; formed S2–H4
barrier: 290 ± 3 kJ/mol
reaction energy: +87 ± 3 kJ/mol

reactant: CS[C@@H]1C[C@:2](C)([NH:1]C)[CH2:3]C1
product: CSC1C[C:2](C)=[CH:3]C1.C[NH2:1]
bonds: broken N1–C2, C3–H4; formed N1–H4
barrier: 290 ± 3 kJ/mol
reaction energy: +63 ± 3 kJ/mol

reactant: CN[C@@:1]1([CH3:2])C[C@@H](SC)C[CH2:3]1
product: CN[C:1]1=[CH:3]CC(SC)C1.[CH4:2]
bonds: broken C1–C2, C3–H4; formed C2–H4
barrier: 349 ± 9 kJ/mol
reaction energy: +51 ± 3 kJ/mol

reactant: CS[C@H]1CC[C@@:2](C)([NH:1]C)[CH2:3]1
product: CSC(CC/[C:2](C)=[N:1]/C)[CH3:3]
bonds: broken N1–H4, C2–C3; formed C3–H4
barrier: 362 ± 9 kJ/mol
reaction energy: +26 ± 3 kJ/mol

reactant: CS[C@@H]1C[C@:2](C)([NH:1]C)[CH2:3]C1
product: CSC(C/[C:2](C)=[N:1]/C)C[CH3:3]
bonds: broken N1–H4, C2–C3; formed C3–H4
barrier: 390 ± 3 kJ/mol
reaction energy: +25 ± 3 kJ/mol

reactant: C1=[CH:2]C[CH:3]=C1.Cl[SiH2:1]c1ccncc1
product: Cl[Si@@H:1](c1ccncc1)[C@H:2]1C=C[CH2:3]C1
bonds: broken Si1–H4; formed Si1–C2, H4–C3
barrier: 98 ± 4 kJ/mol
reaction energy: -122 ± 4 kJ/mol

reactant: C1=[CH:2]C[CH:3]=C1.Cl[SiH2:1]c1ccncc1
product: Cl[Si@@H:1](c1ccncc1)[C@@H:2]1C=C[CH2:3]C1
bonds: broken Si1–H4; formed Si1–C2, H4–C3
barrier: 103 ± 4 kJ/mol
reaction energy: -125 ± 4 kJ/mol

reactant: C1=[CH:3]C[CH:4]=C1.Cl[SiH2]c1ccn[cH:1][cH:2]1
product: Cl[SiH2]C1=CC=N[C@H:1]2[C@@H:2]1[C@H:4]1C=C[C@@H:3]2C1
bonds: formed C1–C3, C2–C4
barrier: 113 ± 4 kJ/mol
reaction energy: 0 ± 4 kJ/mol

reactant: C1=[CH:3]C[CH:4]=C1.Cl[SiH2][c:1]1ccnc[cH:2]1
product: Cl[SiH2][C@@:1]12C=CN=C[C@@H:2]1[C@H:4]1C=C[C@@H:3]2C1
bonds: formed C1–C3, C2–C4
barrier: 117 ± 4 kJ/mol
reaction energy: +15 ± 4 kJ/mol

reactant: C1=C[CH2:3][CH:4]=C1.Cl[SiH2]c1c[cH:2]nc[cH:1]1
product: Cl[SiH2]C1=C[CH:2]([CH:4]2C=CC=[CH:3]2)N=C[CH2:1]1
bonds: broken C3–H5; formed C1–H5, C2–C4
barrier: 198 ± 4 kJ/mol
reaction energy: +24 ± 4 kJ/mol

reactant: C1=C[CH:3]=CC1.Cl[SiH2]c1c[cH:2]nc[cH:1]1
product: Cl[SiH2]C1=C[CH2:2]N=C[CH:1]1[C:3]1=CCC=C1
bonds: broken C3–H4; formed C1–C3, C2–H4
barrier: 228 ± 4 kJ/mol
reaction energy: +18 ± 4 kJ/mol